Isomers by computed energy, kcal/mol (gas phase, no zero-point energy; best shapes found; ±0.7 kcal/mol)

| isomer | energy |
|---|---|
| BC(C)CC(=O)Br | 0.0 |
| CCBC(=O)CBr | 1.1 |
| BC(C)C(=O)CBr | 5.6 |

| isomer | energy |
|---|---|
| [O-]CC(Br)c1ccc(Cl)cc1 | 0.0 |
| OC[C-](Br)c1ccc(Cl)cc1 | 3.6 |
| OCC(Br)c1[c-]cc(Cl)cc1 | 11.4 |

| isomer | energy |
|---|---|
| C/C=N/C1(F)CN(C)N=C1N | 0.0 |
| C=C/N=C(/F)CN(C)/N=C/N | 21.4 |
| CC/N=C(\F)CN(C)N=C=N | 26.7 |
| C/C=N/C(F)CN(C)N=C=N | 28.0 |
| CC/N=C(/F)CN(C)N=C=N | 29.1 |

| isomer | energy |
|---|---|
| CCC#C[C@@]12CCN[C@@H]1S2 | 0.0 |
| CCC#CC1(S)C=NCC1 | 0.8 |
| CC/C=C1/[C@@H]2N=CC[C@]12S | 5.0 |
| CCC#CC(=S)/C=N\CC | 17.0 |
| CC=C=C1[C@@H]2NCC[C@]12S | 23.3 |